Calculated barriers (gas phase, no zero-point energy; relative to separate molecules; closed-shell steps only)

reactant: S=C=C1C#CC=N1
product: S=C1N=CC2=C=C12
barrier: 33.6 ± 0.6 kcal/mol

reactant: S=C=C1C#CC=N1
product: S=C=C=C=C1C=N1
barrier: 35.5 ± 2.1 kcal/mol

reactant: C[Si@@H]1C[C@H](O)CS1
product: C=CCS[SiH](C)O
barrier: 46.4 ± 0.5 kcal/mol

reactant: C[Si@@H]1C[C@H](O)CS1
product: C[SiH]1C=CCS1.O
barrier: 66.0 ± 0.5 kcal/mol

reactant: C[Si@@H]1C[C@H](O)CS1
product: C[SiH]1CC=CS1.O
barrier: 73.7 ± 0.5 kcal/mol

reactant: C[Si@@H]1C[C@H](O)CS1
product: C=[SiH]CC(O)CS
barrier: 77.8 ± 0.5 kcal/mol

reactant: C[Si@@H]1C[C@H](O)CS1
product: C[SiH](C)SCC=O
barrier: 84.8 ± 0.5 kcal/mol

reactant: C[Si@@H]1C[C@H](O)CS1
product: CS[SiH](C)CC=O
barrier: 89.0 ± 0.5 kcal/mol

reactant: CN1ON=C1F.OC/C(Br)=N/P
product: CN1ONC1(F)N(P)/C(Br)=C\O
barrier: 41.9 ± 0.8 kcal/mol

reactant: C=C(C)[C@@]1(C#N)CC[C@H]1C
product: C=CCCC(C#N)=C(C)C
barrier: 44.1 ± 0.7 kcal/mol

reactant: C=C(C)[C@@]1(C#N)CC[C@H]1C
product: C/C=C/CC(C#N)=C(C)C
barrier: 49.0 ± 0.7 kcal/mol

reactant: C1=C2OOC2C1
product: O=C=CCC=O
barrier: 4.4 ± 2.0 kcal/mol

reactant: C1=C2OOC2C1
product: C=CC1=COO1
barrier: 15.7 ± 0.2 kcal/mol

reactant: C=C([SiH3])ON(C)C(O)CC=O
product: C=NC(O)CC=O.CC(=O)[SiH3]
barrier: 33.7 ± 0.8 kcal/mol

reactant: C=C([SiH3])ON(C)C(O)CC=O
product: C/N=C(\O)CC=O.CC(=O)[SiH3]
barrier: 35.5 ± 0.8 kcal/mol

reactant: C=C([SiH3])ON(C)C(O)CC=O
product: C=C([SiH3])ON(C)C=O.C=CO
barrier: 39.6 ± 0.8 kcal/mol

reactant: C=C([SiH3])ON(C)C(O)CC=O
product: C=C([SiH3])ON(C)[C@@H]1C[C@@H](O)O1
barrier: 58.9 ± 0.8 kcal/mol

reactant: N=C=C=C(F)/C(C#CO)=N\N
product: N=C=C/C(F)=C(/C#CO)N=N
barrier: 13.8 ± 0.8 kcal/mol

reactant: N=C=C=C(F)/C(C#CO)=N\N
product: N=C=C=C(F)C(=C=C=O)NN
barrier: 39.0 ± 0.8 kcal/mol

reactant: CC(C)=C=C(Cl)CF
product: C=C(C)C#CCF.Cl
barrier: 50.8 ± 0.6 kcal/mol

reactant: CC(C)=C=C(Cl)CF
product: CC(C)(Cl)C#CCF
barrier: 52.1 ± 0.6 kcal/mol

reactant: CC(C)=C=C(Cl)CF
product: C=C(Cl)C(F)=C(C)C
barrier: 60.9 ± 0.6 kcal/mol

reactant: CC(C)=C=C(Cl)CF
product: CC(C)=C=C(F)CCl
barrier: 68.7 ± 0.6 kcal/mol

reactant: CC(C)=C=C(Cl)CF
product: CC(C)(F)C1=C(Cl)C1
barrier: 75.2 ± 0.6 kcal/mol